Loss of ethane, calculated reaction energy and barrier (electronic energies, gas phase; products apart; closed-shell steps only; from a machine-learned potential)

(reaction energy, barrier; eV)
- CCC(=O)/N=C(/C)S → CC.CC(=S)N=C=O: 0.49 ± 0.02, 2.49 ± 0.02
- C/C=C(/C)C(F)CC → C=C/C(C)=C/F.CC: 0.96 ± 0.02, 3.33 ± 0.09
- CCC(CC)NC(N)F → CC.CC/C=N/C(N)F: 0.77 ± 0.03, 4.28 ± 0.03
- CC[SiH2]O → CC.O=[SiH2]: 1.88 ± 0.01, 2.97 ± 0.01
- CCC1(F)C=CCO1 → CC.Fc1ccco1: 0.76 ± 0.02, 3.53 ± 0.02
- C#CC1=C(OCC)C1 → C#CC1=CC1=O.CC: 0.00 ± 0.01, 2.66 ± 0.09
- CCC(F)NC=O → CC.O=C/N=C/F: 1.43 ± 0.02, 4.48 ± 0.02
- CCP(O)C#CCC(C)Cl → CC.CC(Cl)CC#CP=O: 0.87 ± 0.03, 3.13 ± 0.03
- C#C[C@@H](Cl)[C@H](CC)OC → C#C/C(Cl)=C\OC.CC: 0.92 ± 0.03, 4.80 ± 0.03
- CCC(C)(C)C(N)(CC)OC → CC.CCC(C)(C)C(=N)OC: 0.05 ± 0.03, 4.31 ± 0.03
- C#C[C@@H]([C@@H](O)CC)[C@@](C)(N)[SiH3] → C#C[C@@H](C=O)[C@@](C)(N)[SiH3].CC: 0.70 ± 0.03, 4.08 ± 0.03
- CC[C@@](S)(C=O)[C@]1(C)CP1 → CC.CC1(C(=S)C=O)CP1: 0.72 ± 0.03, 3.34 ± 0.03